Retro-[2+2] cycloaddition, calculated (electronic energies, gas phase; products apart; closed-shell steps only; machine-learned potential, ±2 kJ/mol)

(reaction energy; kJ/mol)
- C1CCN2COC2C1 → C1=NCCCC1.C=O: 4
- C=C1[C@@H](CCCC)O[C@@]1(C)F → C=C=CCCCC.CC(=O)F: 35
- C=C[C@@H]1C[C@@H](F)O1 → C=CC=C.O=CF: -10
- C=C[C@@H]1C[C@@H](F)O1 → C=CC=O.C=CF: 55
- C[C@@H]1PO[C@@H]1O → C/C=C\O.O=P: 105
- O=N[C@@H]1O[C@@H]2CN[C@H]12 → C1=CNC1.O=CN=O: 59